Loss of water: 4 computed examples (gas phase, no zero-point energy; products apart; closed-shell steps only; ±2 kJ/mol)

(reaction energy; kJ/mol)
C#CC1(OCC)CN1O → C#CC1(OCC)C=N1.O: -59
C=C/C(=C/C)CCO → C=CC(C=C)=CC.O: 55
CC(N)C#CNC(O)O → CC(N)C#C/N=C/O.O: 26
CCC/C=C\C(O)O → CCCC=C=CO.O: 126